Calculated reactions, lowest barriers found (electronic energies, gas phase; products apart; ±2 kJ/mol)

**CCC(N)(S)C(C)C**

| product | reaction energy (kJ/mol) | barrier (kJ/mol) | kind |
|---|---|---|---|
| CCC([NH3+])([S-])C(C)C | 82 | 126 | [1,3] hydrogen shift |
| CCC(=N)C(C)C.S | 54 | 160 | loss of hydrogen sulfide |
| CCC.CCC(N)=S | 12 | 287 |  |
| CC.CC(C)C(N)=S | 5 | 294 | loss of ethane |
| CCC(N)=C(C)C.S | 67 | 314 | loss of hydrogen sulfide |